Computed reactions, easiest found (electronic energies, gas phase; products apart; closed-shell steps only; machine-learned potential)

From CC[C@H]1N[C@@H]1OC(F)(F)F
1. CCC(C=N)OC(F)(F)F; barrier 57.0 ± 0.7 kcal/mol, reaction energy -14.8 ± 0.7 kcal/mol

* * *

From C#C[C@H]1N[C@H]1C(=C)C
1. C#C/C=[NH+]\[CH-]C(=C)C; barrier 34.5 ± 0.6 kcal/mol, reaction energy 6.1 ± 0.6 kcal/mol
2. C=C1C=C(C)[C@@H]2N[C@H]12; barrier 74.8 ± 0.6 kcal/mol, reaction energy -35.3 ± 0.6 kcal/mol
3. C=C(C)[C@H]1[C@H]2C(=C)N12; barrier 89.0 ± 0.6 kcal/mol, reaction energy 9.2 ± 0.6 kcal/mol

* * *

From C#CC[C@H]1N[C@H]1C(C)=O
1. C#CC/C=N/CC(C)=O; barrier 72.5 ± 0.6 kcal/mol, reaction energy -6.6 ± 0.6 kcal/mol
2. CC1=[O+][C-]2C[C@@H]3[C@H]1N3C2; barrier 79.6 ± 0.7 kcal/mol, reaction energy 36.6 ± 0.7 kcal/mol

* * *

From COC(=O)[C@H]1N[C@@H]1CF
1. CO/C([O-])=C/[NH+]=C/CF; barrier 43.9 ± 0.6 kcal/mol, reaction energy 10.3 ± 0.6 kcal/mol
2. CO/C([O-])=C\[NH+]=C/CF; barrier 49.3 ± 0.7 kcal/mol, reaction energy 12.2 ± 0.6 kcal/mol
3. CO/C(O)=C/C(=N)CF; barrier 72.8 ± 2.1 kcal/mol, reaction energy 6.4 ± 0.6 kcal/mol
4. COC(=O)C(N)/C=C/F; barrier 77.3 ± 0.6 kcal/mol, reaction energy -6.5 ± 0.6 kcal/mol
5. C=C1NC1C(=O)OC.F; barrier 77.6 ± 0.7 kcal/mol, reaction energy 22.0 ± 0.6 kcal/mol
6. COC(=O)[C@H]1NC[C@@H]1F; barrier 77.8 ± 0.6 kcal/mol, reaction energy 2.6 ± 0.6 kcal/mol
7. CO/C(O)=C1\NC1CF; barrier 80.4 ± 0.6 kcal/mol, reaction energy 43.2 ± 0.6 kcal/mol